Easiest reactions found, calculated (gas phase, no zero-point energy; reactants and products apart; machine-learned potential)

reaction, reaction energy, barrier (kcal/mol)
CC(=O)C1(O)O/C1=C/C#N>>CC(=O)C(=O)C(=O)CC#N,-22.8 ± 0.7,29.4 ± 0.7
C=C(F)NO.FC1(OCl)CC1>>Cl.[O-]/[NH+]=C(/F)COC1(F)CC1,-34.7 ± 0.8,17.0 ± 0.8
CN1CCC(=C=C(Cl)C=O)S1>>CN1CCC#C/C(Cl)=C\OS1,23.0 ± 0.8,43.8 ± 2.2
CN1CCC(=C=C(Cl)C=O)S1>>CN1CC/C(=C2\OC=C2Cl)S1,16.3 ± 0.8,44.1 ± 0.8
CN1CCC(=C=C(Cl)C=O)S1>>C=NCCC(=S)/C=C(\Cl)C=O,-8.8 ± 0.8,44.4 ± 0.8
CN1CCC(=C=C(Cl)C=O)S1>>CN1CCO/C=C(/Cl)C#CS1,32.5 ± 0.8,74.8 ± 2.1
C=C=NC(=C)C.CC(=O)/N=C/N>>C=C=N[C@@]1(C)C[C@H](N)N=C(C)O1,-20.7 ± 0.9,27.0 ± 0.8
C=C=NC(=C)C.CC(=O)/N=C/N>>C=C/N=C(/C)CCC(=O)/N=C/N,-28.9 ± 0.8,58.7 ± 2.2